Easiest reactions found, calculated (electronic energies, gas phase; ±0.8 kcal/mol)

Reactions of C=C=C=C1COS[C@@H](C)[C@H]1Cl

| product | barrier (kcal/mol) | reaction energy (kcal/mol) | kind |
|---|---|---|---|
| C=C=C=C1COS[C@H]1[C@@H](C)Cl | 48.2 | 2.2 |  |
| C=C=C/C(=C\Cl)COSC=C | 59.9 | 11.2 |  |
| CC#CC1=COS[C@@H](C)[C@H]1Cl | 63.0 | -13.8 | [1,5] hydrogen shift |
| CC#CC1=C(Cl)C(C)SOC1 | 69.5 | -13.4 | [1,5] hydrogen shift |
| C=C=C1[C@H]2[C@H](Cl)[C@H](C)SO[C@@H]12 | 72.8 | 12.9 |  |
| C=C=C=C(COS)C(Cl)C=C | 79.5 | 25.9 |  |